Addition: 15 computed examples (gas phase, electronic energies; relative to separate molecules; closed-shell steps only; machine-learned potential)

barrier, reaction energy in kcal/mol
C1=CCC=C1.NCCF | NC[C@@H](F)[C@H]1C=CCC1 | 56 ± 1 | -22 ± 1
CBC.FCc1ccccc1 | CB(C)C1C=CCC(CF)=C1 | 41 ± 1 | 0 ± 1
Cl.FCc1ccco1 | FC[C@@H]1C=C[C@@H](Cl)O1 | 33 ± 1 | -1 ± 1
O=CCF.c1ccncc1 | F/C=C\OC1C=CC=NC1 | 58 ± 1 | 28 ± 1
O=CCF.c1ccncc1 | O=C(CF)C1C=CNC=C1 | 68 ± 1 | 1 ± 1
C=CC(=C)OC.CC(=O)CF | C=C=C(CC(C)(O)CF)OC | 37 ± 1 | 2 ± 1
C=CC(=C)OC.CC(=O)CF | C=CC(C)(OC)OC(=C)CF | 40 ± 1 | 0 ± 1
C#N.C=C(C)CF | C=NC/C(C)=C\F | 46 ± 1 | -1 ± 1
CC(=O)OC(C)=O.c1c[nH]cn1 | CC(=O)OC(C)(O)n1ccnc1 | 51 ± 1 | -10 ± 1
CC(=O)OC(=O)CC#N.Nc1ccccc1 | C[C@@](O)(OC(=O)CC#N)[C@H]1C=CC=CC1=N | 43 ± 1 | 16 ± 1
CC(=O)OC(=O)CC(F)F.P | CC(=O)OC(O)(P)CC(F)F | 47 ± 1 | -8 ± 1
CCO.FCc1ccncc1 | CCOC1(CF)C=CNC=C1 | 64 ± 1 | 8 ± 1
C=C(C)CC(=O)OC(C)=O.F | C=C(C)CC(=O)OC(C)(O)F | 36 ± 1 | -10 ± 1
FCCc1ccccc1.O=[O+][O-] | OOOc1ccccc1CCF | 32 ± 2 | -45 ± 1
Cl.N#CCF | N=C(Cl)CF | 40 ± 1 | -7 ± 1